Isomers, calculated energies in kcal/mol (electronic energies, gas phase; best shapes found; from a machine-learned potential, ±0.2 kcal/mol)

O=C1CCCO1  0.0
O=C(O)C1CC1  9.9
OC1=CCCO1  24.8
O=C=CCCO  32.0
O=C[C@H]1C[C@H]1O  35.5